Isomers, calculated energies in eV (electronic energies, gas phase; best shapes found; from a machine-learned potential, ±0.02 eV)

CN1NCC(=N)C1O  0.00
COC(C#N)N(C)N  0.43
CN(N)C1OCC1=N  0.93

---

C1C[C@@H]2CS[C@H](C1)C2  0.00
C1C[C@@H]2CCS[C@@H]2C1  0.16
C[C@@H]1C[C@H]2CS[C@@H]1C2  0.24
C=CCC1CCSC1  0.91
C[C@@H]1C[C@H]2CSC[C@H]21  0.91

---

O=C1NNCC1OCF  0.00
O=C1NNC1COCF  0.78
OC1=C(COCF)NN1  1.91
O[C@@]12NN1[C@H]2COCF  2.67

---

O=C1NCC=C1[SiH3]  0.00
O=C1NCC=C[SiH2]1  0.25
OC12NCC=C1[SiH2]2  3.00

---

N#CCCN=C=O  0.00
CC(C#N)N=C=O  0.11
N#CCCOC#N  1.16
C=C=NC(=O)N=C  1.81

---

CC(=O)CN=C=[S+]C(C)=O  0.00
CC(=O)[S+]=C=N/C=C(\C)O  0.11
CC(=O)[S+]=C=N/C=C(/C)O  0.14